Computed activation energies (gas phase, electronic energies; relative to separate molecules; closed-shell steps only)

reaction, barrier (kJ/mol)
C#C[C@H](C)[C@@H](COC)C(=C)O>>C#C[C@H](C)[C@@H](COC)C(C)=O  238 ± 2
C#C[C@H](C)[C@@H](COC)C(=C)O>>C=C1OC(=C)[C@H](COC)[C@H]1C  255 ± 2
C/C(=C\O)Cc1ccccc1>>CC(C=O)Cc1ccccc1  280 ± 2
C/C=C/C1CC1.NO>>CCC(ON)C1CC1  208 ± 2
C/C=C/C1CC1.NO>>CC(CC1CC1)NO  228 ± 2
C=C/C=C/c1ccco1.C=[O+][O-]>>C=C[C@H]1COO[C@@H]1c1ccco1  7 ± 2
C=C/C=C/c1ccco1.C=[O+][O-]>>C(=C\C1COOC1)/c1ccco1  8 ± 2
C=C/C=C/c1ccco1.C=[O+][O-]>>C=C[C@H]1OOC[C@@H]1c1ccco1  9 ± 2
C#N.C=C(C)F>>C=C(F)CC=N  149 ± 2
C#N.C=C(C)F>>C=NCC(=C)F  198 ± 2
C#N.C=C(C)F>>[C-]#[N+]C(C)(C)F  241 ± 2
C#N.C=C(C)F>>C=C(C)/N=C\F  306 ± 2
C=C(C)S(C)=O.COO>>COOC[C-](C)[S+](C)O  115 ± 3
C=C(C)S(C)=O.COO>>C[C-](CCOO)[S+](C)O  289 ± 3
C=C/C=C/CC(C)=O.[SiH4]>>CC(=O)CC/C=C\C[SiH3]  142 ± 3
C=C/C=C/CC(C)=O.[SiH4]>>C/C=C/C([SiH3])CC(C)=O  216 ± 3
C=C/C=C/CC(C)=O.[SiH4]>>CC(=O)CC/C=C/C[SiH3]  218 ± 3
C=C/C=C/CC(C)=O.[SiH4]>>C=CCC([SiH3])CC(C)=O  267 ± 3
CN(C)/C=C\C=C\S>>CN(C)/C=C\C1CS1  189 ± 2
CN(C)/C=C\C=C\S>>CN(C)[C@H]1C=C[C@H]1S  199 ± 2
CN(C)/C=C\C=C\S>>C/N=C/C=C\C(C)S  245 ± 2
CN(C)/C=C\C=C\S>>CN(C)/C=C\CC=S  249 ± 2
CN(C)/C=C\C=C\S>>CN(C)C/C=C/C=S  305 ± 2
CCOC1=CC1=O>>C=C.O=C1C=C1O  201 ± 1
CCOC1=CC1=O>>C#COCC.[C-]#[O+]  202 ± 1
CCOC1=CC1=O>>C=C.O=C1CC1=O  248 ± 2
COC/[O+]=C/CC(C)=O>>C/[O+]=C/CC(C)=O.C=O  255 ± 2
C#CC/C=C/C=C/N(C)C>>C#CCC/C=C/C1CN1C  433 ± 3
CC(C)(F)C1(C)CNCO1>>C=C(C)C1(C)CNCO1.F  240 ± 3
CC(C)(F)C1(C)CNCO1>>C=NCC(C)(O)C(C)(C)F  241 ± 3
CC(C)(F)C1(C)CNCO1>>C=C(CNCO)C(C)(C)F  284 ± 3
CC(C)(F)C1(C)CNCO1>>C=C(OCNC)C(C)(C)F  369 ± 9
CC(C)(F)C1(C)CNCO1>>CC(CNC=O)C(C)(C)F  375 ± 9